Calculated reactions (gas phase, no zero-point energy; closed-shell steps only; ±0.6 kcal/mol)

Start: C[C@@H]1OC[C@H]2[C@H](Cl)[C@H]21
  CC1=CC(CCl)CO1   barrier 71 kcal/mol
  CC1C=C(CCl)CO1   barrier 72 kcal/mol